Computed reactions, easiest found (gas phase, no zero-point energy; products apart; closed-shell steps only; machine-learned potential)

reaction, barrier, reaction energy (kJ/mol)
C[C@H]1SCOC[C@]1(C)N>>C=C1COCSC1C.N,288 ± 3,77 ± 3
C[C@H]1SCOC[C@]1(C)N>>C[C@H]1SCO[CH-][C@]1(C)[NH3+],300 ± 3,289 ± 3
C[C@H]1SCOC[C@]1(C)N>>C=CC(C)(N)COCS,308 ± 3,90 ± 3
C[C@H]1SCOC[C@]1(C)N>>CCC(C)(N)COC=S,326 ± 9,24 ± 3
C[C@H]1SCOC[C@]1(C)N>>CCSCOCC(C)=N,417 ± 3,64 ± 3
C[C@H]1SCOC[C@]1(C)N>>C=C(N)COCSCC,420 ± 3,69 ± 3
ONC12CC=C1N1CN=C2O1>>C=[N+]([O-])C1=CCC1(C#N)NO,41 ± 3,-267 ± 3